Computed reactions and their energies (gas phase, no zero-point energy; products apart; closed-shell steps only; ±0.5 kcal/mol)

C=NCC#CNC

| product | reaction energy (kcal/mol) | kind |
|---|---|---|
| C#N.C=C=CNC | -1 | loss of hydrogen cyanide |
| CN1C#CCNC1 | 25 |  |
| CNC1=CC=NC1 | -48 |  |
| C=N/C=C\[C]NC | 9 | [1,2] hydrogen shift |
| CN=C=C1CN1C | 14 |  |
| C=C=C(N=C)NC | -6 | [1,3] shift of a group |

* * *

C=CC(CCC)ON

| product | reaction energy (kcal/mol) | kind |
|---|---|---|
| C/C=C/CCC.N=O | 24 |  |
| C=C=CCCC.NO | 28 |  |

* * *

O=CC(=O)/C=C(\O)Cl

| product | reaction energy (kcal/mol) | kind |
|---|---|---|
| O=C/C(O)=C/C(=O)Cl | -7 | [1,5] hydrogen shift |
| Cl.O=C=CC(=O)C=O | 13 | loss of hydrogen chloride |